Addition: 15 computed examples (gas phase, no zero-point energy; relative to separate molecules; closed-shell steps only)

(reaction energy, barrier; kJ/mol)
CC(=O)CN=S.NN(Cl)C(=O)O → CC(=O)CNSOC(=O)N(N)Cl: -111 ± 9, 9 ± 9
N[C@@H]1C[C@@H]1Br.SN=C1CCC1 → SNC1(N[C@@H]2C[C@@H]2Br)CCC1: -53 ± 3, 177 ± 3
C=C=CC1CN1.OC1=NCC1O → O[C@@H]1C=N[C@@]1(O)C/C=C\[C@H]1CN1: -130 ± 4, 179 ± 4
C=C/C=C/O.CSCCl → C/C=C\C(O)CSCCl: -76 ± 3, 225 ± 9
C=C/C=C1\CS1.NC/C(O)=C/Cl → C[C@@H](/C=C1\CS1)[C@H](Cl)C(=O)CN: -122 ± 4, 119 ± 4
C=C(Cl)C(=O)Cl.NC1C=C(Cl)C1 → C[C@@](Cl)(N[C@H]1C=C(Cl)C1)C(=O)Cl: -105 ± 4, 214 ± 4
CC(P)C#N.O/C(F)=N\CS → CC(P)C(=N)N(CS)C(=O)F: -111 ± 3, 109 ± 3
CSC(=S)Cl.N#CCCBr → CSC(Cl)SN=C=CCBr: 105 ± 3, 207 ± 3
CCCC=C=S.N#CO/C=C/N → CC/C=C/C(=S)/N=C/O/C=C/N: -147 ± 4, 178 ± 4
C=CNCF.[NH2+]=CC([SiH2-])Cl → C[C@@H](NCF)[SiH2][C@H](Cl)C=N: -234 ± 3, 95 ± 3
N=CNCCN.O=CC(O)CF → NCC/N=C\N[C@@H](O)[C@H](O)CF: -39 ± 4, 164 ± 4
CN/C=C(/N)S.OCC(=S)C=S → CN[C@@H](C(=N)S)[C@](S)(C=S)CO: -89 ± 4, 41 ± 4
C#C[C@@]12O[C@@H]1P2.OC1=NCNO1 → O[C@@]1(/C=C/[C@@]23O[C@@H]2P3)N=CNO1: -161 ± 4, 175 ± 4
FCC([SiH3])Cl.O=c1cc(S)oo1 → FC[C@@H](Cl)[SiH2]OC1=C[C@H](S)OO1: -92 ± 4, 293 ± 4
C=C(C)SCBr.CC1=CC1C → C=C(C[C@@]1(C)C[C@H]1C)SCBr: -190 ± 3, 109 ± 3